Calculated relative energies of isomers, kcal/mol (gas phase, no zero-point energy; best shapes found; machine-learned potential, ±0.4 kcal/mol)

N=C1NSC(Cl)(N=O)O1 < O=N[C@@]1(Cl)O[C@H]2NN2S1 < [O-][NH+]1N2C3OC1(Cl)SN32
0.0, 42.1, 61.8

N=CCCC(Cl)Cl < CCC(Cl)(Cl)C=N < NC1CCC1(Cl)Cl < C=CC(Cl)(Cl)CN < N[C@@H]1C[C@@]1(Cl)CCl
0.0, 0.8, 4.5, 6.4, 12.4

CCC(O)(CO)C(=O)OC < COC(=O)CCC(O)CO < CCC(O)(OC)C(=O)CO < CO[C@@]1(O)CC[C@]1(O)CO
0.0, 2.3, 16.5, 28.7

N#CNCCl < N=C=NCCl < NC1=NC1Cl < ClCC1=NN1 < ClNC1=NC1
0.0, 4.0, 20.8, 53.3, 56.3